Lowest calculated barriers found (gas phase, no zero-point energy; products apart, ions in contact; closed-shell steps only; machine-learned potential)

From Br[C@H]1[C@@H]2CN[C@H]12
* BrC1C=CCN1, Ea = 27.6 ± 2.1 kcal/mol, reaction energy -39.5 ± 0.4 kcal/mol
* BrCC1C=NC1, Ea = 66.1 ± 0.4 kcal/mol, reaction energy -17.0 ± 0.4 kcal/mol


From COC(S)C1CN=NC1
* CO.S=CC1CN=NC1, Ea = 39.1 ± 0.6 kcal/mol, reaction energy 18.3 ± 0.6 kcal/mol
* CO[C@H]([S-])[C@H]1CN=[NH+]C1, Ea = 40.1 ± 0.6 kcal/mol, reaction energy 32.9 ± 0.6 kcal/mol
* COC=C1CN=NC1.S, Ea = 59.6 ± 0.6 kcal/mol, reaction energy 22.0 ± 0.6 kcal/mol
* CO[C@H]1SN=NC[C@@H]1C, Ea = 62.3 ± 0.6 kcal/mol, reaction energy 3.5 ± 0.6 kcal/mol
* COC(S)C1C=NN=C1.[H][H], Ea = 66.2 ± 0.6 kcal/mol, reaction energy 30.2 ± 0.6 kcal/mol
* CO[C@H](S)[C@H]1C=[NH+][N-]C1, Ea = 68.8 ± 0.6 kcal/mol, reaction energy 21.5 ± 0.6 kcal/mol
* C1CN=NC1.COC=S, Ea = 81.3 ± 0.6 kcal/mol, reaction energy 11.1 ± 0.6 kcal/mol
* C=N/N=C\CC(S)OC, Ea = 105.7 ± 0.6 kcal/mol, reaction energy 13.4 ± 0.6 kcal/mol


From C=C(NC)C(=C)C(C)C
* C=C(/C(C)=N\C)C(C)C, Ea = 61.5 ± 0.6 kcal/mol, reaction energy -1.3 ± 0.6 kcal/mol


From C#CCC/[O+]=C(/O)CC(=C)C
* C#CCCO.C=C(C)CC#[O+], Ea = 52.4 ± 0.4 kcal/mol, reaction energy 23.0 ± 0.5 kcal/mol